Isomers by computed energy, kJ/mol (electronic energies, gas phase; best shapes found)

| isomer | energy |
|---|---|
| C#C[C@@H]1C[C@@H](C)CP1 | 0 |
| C#C/P=C\CC(C)C | 50 ± 2 |
| C#C/P=C/CC(C)C | 53 ± 2 |
| C#CP[C@H]1C[C@H](C)C1 | 81 ± 2 |
| C[C@H]1C[C@H](P2C=C2)C1 | 100 ± 2 |
| C[C@@H]1C[C@H]2[PH]#CC[C@@H]12 | 208 ± 2 |
| C[C@@H]1C[C@H]2[PH]#CC[C@H]12 | 284 ± 3 |

---

| isomer | energy |
|---|---|
| C=C1CC(F)C1=O | 0 |
| O=C1C[C@@]12C[C@@H]2F | 133 ± 2 |
| FC1CC2=C(C2)O1 | 214 ± 2 |

---

| isomer | energy |
|---|---|
| CN(C)[C@@H]1C(=O)N[C@H]1CC#N | 0 |
| CN(C)[C@@H]1C(O)=N[C@H]1CC#N | 60 ± 3 |
| CN(C)[C@@H]1C(=O)N[C@H]1C=C=N | 107 ± 3 |
| CN(C)[C@@H]1C(=O)N2C(=N)C[C@@H]12 | 124 ± 3 |

---

| isomer | energy |
|---|---|
| O=C1CC(F)C(F)(F)N1 | 0 |
| CC(N=C=O)C(F)(F)F | 17 ± 3 |
| O=C1CC(C(F)(F)F)N1 | 52 ± 3 |
| OC1=NC(C(F)(F)F)C1 | 114 ± 3 |
| OC1=CC(C(F)(F)F)N1 | 182 ± 3 |

---

| isomer | energy |
|---|---|
| CC(N=C=O)c1ccncc1 | 0 |
| O=C1CC(c2ccncc2)N1 | 32 ± 3 |
| OC1=NC(c2ccncc2)C1 | 95 ± 3 |
| OC1=CC(c2ccncc2)N1 | 163 ± 3 |

---

| isomer | energy |
|---|---|
| CC(=O)C[SiH2]C(C)(C)C | 0 |
| C[SiH2]C(C)(C)CC(C)=O | 5 ± 3 |
| CC1(C)C[SiH2]C(C)(C)O1 | 33 ± 3 |
| C=C(C)OC(C)(C)[SiH2]C | 96 ± 3 |

---

| isomer | energy |
|---|---|
| CC(N=C=O)c1ccc(Cl)cc1 | 0 |
| O=C1CC(c2ccc(Cl)cc2)N1 | 31 ± 4 |
| OC1=NC(c2ccc(Cl)cc2)C1 | 96 ± 4 |
| C=C1NC=C2C=CC(Cl)=CC2O1 | 182 ± 4 |

---

| isomer | energy |
|---|---|
| C1=C[C@@H]2CCC[C@@H]2CN1 | 0 |
| C#C[C@@H]1CCC[C@@H]1CN | 136 ± 3 |
| C=C=CCCC/C=C\N | 183 ± 3 |

---

| isomer | energy |
|---|---|
| CCN=C=O | 0 |
| O=C1CCN1 | 39 ± 2 |
| OC1=NCC1 | 105 ± 2 |
| NCC=C=O | 107 ± 2 |
| OC1=CCN1 | 174 ± 2 |
| C=[NH+]C(=C)[O-] | 190 ± 2 |

---

| isomer | energy |
|---|---|
| CS[C@@H]1C(=O)OC[C@@H]1N | 0 |
| CS[C@@H]1C(=O)N[C@H]1CO | 62 ± 3 |
| CSC(=C=O)C(N)CO | 124 ± 3 |